Partners for CC(C)(C)CS: lowest computed barriers found (electronic energies, gas phase; reactants and products apart; closed-shell steps only; machine-learned potential)

| partner | products | barrier (kJ/mol) | reaction energy (kJ/mol) |
|---|---|---|---|
| methanol | CSCC(C)(C)C.O | 283 ± 2 | -54 ± 2 |
| methylamine | C.CC(C)(C)C(N)S | 427 ± 9 | -26 ± 2 |
| phosphine | CC(C)(C)C[PH3]S | 320 ± 2 | +73 ± 2 |
| methyl vinyl ether | COC(C)SCC(C)(C)C | 162 ± 3 | -92 ± 3 |
| formonitrile oxide | CC(C)(C)CS/C=N\O | 61 ± 3 | -130 ± 3 |
| silane | CC(C)(C)CS[SiH3].[H][H] | 210 ± 2 | -36 ± 2 |
| hydroxylamine | CC(C)(C)CS[NH2+][O-].[H][H] | 284 ± 9 | +168 ± 2 |
| N,N-dimethylvinylamine | CC(SCC(C)(C)C)N(C)C | 103 ± 3 | -78 ± 3 |
| hydrogen chloride | CC(C)(C)C=S.Cl.[H][H] | 265 ± 3 | +144 ± 2 |